Loss of carbon monoxide: 7 computed examples (electronic energies, gas phase; products apart; closed-shell steps only)

reaction energy, barrier in kJ/mol
O=C(Cl)C(=O)C1CC1>>O=C=CCCCl.[C-]#[O+]  21 ± 2  340 ± 2
CC(Cl)=C=O>>C=CCl.[C-]#[O+]  -17 ± 1  328 ± 1
O=CC(=O)OC(F)(F)F>>O[C]OC(F)(F)F.[C-]#[O+]  156 ± 3  258 ± 3
CC#CC(C)=C=O>>C=CC#CC.[C-]#[O+]  5 ± 1  316 ± 1
CC#CC(=O)C(=O)C=O>>CC#CC(O)=C=O.[C-]#[O+]  55 ± 2  192 ± 2
O=CC(=O)c1ccccc1>>O[C]c1ccccc1.[C-]#[O+]  239 ± 2  253 ± 2
Nc1ccc(C(=O)C=O)cc1>>Nc1ccc([C]O)cc1.[C-]#[O+]  226 ± 3  251 ± 3